Calculated relative energies of isomers, kcal/mol (gas phase, no zero-point energy; best shapes found; from a machine-learned potential, ±0.5 kcal/mol)

| isomer | energy |
|---|---|
| C=C1CC[C@](S)(Cl)[C@@H]1C | 0.0 |
| C=C(CC)CCC(=S)Cl | 12.5 |
| C=C(CC)C(C)C(=S)Cl | 12.7 |

| isomer | energy |
|---|---|
| CC(=O)/C(=C\S)C(C)C | 0.0 |
| C=C(O)/C(=C\S)C(C)C | 13.3 |
| C=C(O)C(C=S)C(C)C | 14.7 |
| CC(C)C1(CS)CC1=O | 27.5 |

| isomer | energy |
|---|---|
| C=C(C)C(=S)OC | 0.0 |
| C=CCC(=S)OC | 4.6 |
| C=C1CC1(S)OC | 39.4 |
| CO[C@]12C[C@@]1(C)S2 | 41.5 |

| isomer | energy |
|---|---|
| CCC(Cl)C(C)=O | 0.0 |
| C=C(O)CC(C)Cl | 9.4 |
| C=C(O)C(Cl)CC | 10.3 |
| CC[C@H]1C[C@]1(O)Cl | 22.4 |

| isomer | energy |
|---|---|
| CC1CSC(=O)NN1C | 0.0 |
| C=NC(C)CSC(=N)O | 2.4 |
| CC1CSC(O)=NN1C | 8.2 |
| CC(CS)N(C)N=C=O | 19.5 |
| C=CCSC(O)/N=N/C | 35.5 |

| isomer | energy |
|---|---|
| CC(=C=O)C1CN1 | 0.0 |
| CNC1=C(C)C1=O | 0.7 |
| CC1=C(CN)C1=O | 3.9 |
| C[C@H]1C(=O)[C@@]12CN2 | 25.8 |
| C=C1C(O)=C1CN | 28.5 |
| CC1=C(O)C12CN2 | 43.1 |
| C/C([C]O)=C1\CN1 | 57.2 |